Lowest calculated barriers found (gas phase, electronic energies; reactants and products apart; closed-shell steps only; from a machine-learned potential)

Reactions of C#C/C(SC)=C(\C=O)OC
- COC1=COC=C=C1SC: Ea = 1.00 ± 0.03 eV, ΔE = 0.46 ± 0.03 eV  (ring closure (ring of 6))
- C=C=C(SC)C(=C=O)OC: Ea = 2.06 ± 0.03 eV, ΔE = 0.37 ± 0.03 eV  ([1,5] hydrogen shift)
- C=C=C=C(C=O)OC.C=S: Ea = 2.22 ± 0.03 eV, ΔE = 1.41 ± 0.03 eV

Reactions of OC/C=C/c1ccncc1
- OC[C@H]1C=C2C=CN=C[C@@H]21: Ea = 2.65 ± 0.03 eV, ΔE = 1.92 ± 0.03 eV  (ring closure (ring of 4))
- C=Cc1ccncc1.C=O: Ea = 3.17 ± 0.09 eV, ΔE = 0.87 ± 0.03 eV  (loss of formaldehyde)
- O=CCCc1ccncc1: Ea = 3.20 ± 0.03 eV, ΔE = -0.43 ± 0.03 eV
- C=C=Cc1ccncc1.O: Ea = 3.41 ± 0.03 eV, ΔE = 0.94 ± 0.03 eV  (loss of water)
- C1=C/C(=C/C2CO2)CC=N1: Ea = 3.68 ± 0.03 eV, ΔE = 1.80 ± 0.03 eV
- O/C=C\C=C1/C=CN=CC1: Ea = 4.15 ± 0.03 eV, ΔE = 1.01 ± 0.03 eV  ([1,5] hydrogen shift)

Reactions of CC(=O)O.CS
- CSC(C)(O)O: Ea = 1.73 ± 0.02 eV, ΔE = 0.18 ± 0.02 eV  (addition)
- CSC(C)=O.O: Ea = 1.88 ± 0.02 eV, ΔE = 0.08 ± 0.02 eV
- CC=O.CSO: Ea = 3.35 ± 0.02 eV, ΔE = 1.49 ± 0.02 eV
- CC(=O)CS.O: Ea = 3.42 ± 0.02 eV, ΔE = 0.42 ± 0.02 eV
- CC(O)(O)CS: Ea = 3.47 ± 0.02 eV, ΔE = 0.00 ± 0.02 eV  (addition)
- CSOC(C)O: Ea = 4.27 ± 0.02 eV, ΔE = 0.88 ± 0.02 eV  (addition)

Reactions of CN1CC=CNC1
- C=CC=N.C=NC: Ea = 1.96 ± 0.02 eV, ΔE = 1.20 ± 0.02 eV  (retro-[4+2] cycloaddition)
- C[NH+]1CC=C[N-]C1: Ea = 2.40 ± 0.02 eV, ΔE = 1.47 ± 0.02 eV  (hydrogen shift)
- C=CCN/C=N/C: Ea = 3.53 ± 0.02 eV, ΔE = 0.15 ± 0.02 eV
- C=CCN/C=N\C: Ea = 3.73 ± 0.02 eV, ΔE = 0.25 ± 0.02 eV
- CN(C)/C=C\C=N: Ea = 3.88 ± 0.02 eV, ΔE = 0.40 ± 0.02 eV

Reactions of CCCC(=O)O.c1cc[nH]c1
- CCCC(=O)OC1CC=CN1: Ea = 1.49 ± 0.03 eV, ΔE = 0.24 ± 0.03 eV  (addition)
- CCC[C@]1(O)O[C@H]2C=C[C@@H]1N2: Ea = 1.90 ± 0.03 eV, ΔE = 1.29 ± 0.03 eV  ([4+2] cycloaddition)
- CCCC(O)(O)C1C=CN=C1: Ea = 2.25 ± 0.03 eV, ΔE = 0.81 ± 0.03 eV  (addition)
- CCC.O=C(O)n1cccc1: Ea = 4.03 ± 0.03 eV, ΔE = -0.07 ± 0.03 eV

Reactions of O=C(O)CB(O)O.c1cc[nH]c1
- O=C(CB(O)O)OC1C=CNC1: Ea = 1.44 ± 0.04 eV, ΔE = 0.44 ± 0.04 eV  (addition)
- O=C(CB(O)O)OC1CC=CN1: Ea = 1.75 ± 0.04 eV, ΔE = 0.34 ± 0.04 eV  (addition)
- OB(O)CC(O)(O)C1C=CN=C1: Ea = 2.24 ± 0.04 eV, ΔE = 0.74 ± 0.04 eV  (addition)